Computed activation energies (gas phase, no zero-point energy; relative to separate molecules; closed-shell steps only)

CNN1CCC(CO)=C1CS
* C/C=C(CO)\C(CS)=N\NC, Ea = 69 ± 1 kcal/mol
* C=CC(CO)/C(CS)=N/NC, Ea = 71 ± 1 kcal/mol

* * *

N#C[C@]1(Cl)O[C@@H]1S
* N#CC(O)(Cl)C=S, Ea = 35 ± 1 kcal/mol
* N=C=C(Cl)OC=S, Ea = 44 ± 1 kcal/mol
* Cl[C@]12[C]NS[C@H]1O2, Ea = 53 ± 1 kcal/mol

* * *

CCC[C@](C#N)(ON)[C@H](C)Br
* CCCC(=C=N)C(C)Br.N=O, Ea = 54 ± 1 kcal/mol
* CCC[C@@]1([C@H](C)Br)ONC1=N, Ea = 86 ± 1 kcal/mol

* * *

COC(C)C1=CS1
* COC(C)C=C=S, Ea = 33 ± 1 kcal/mol
* C/C=C1/CS1.C=O, Ea = 38 ± 1 kcal/mol  (loss of formaldehyde)
* C/C=C1\CS1.C=O, Ea = 40 ± 1 kcal/mol  (loss of formaldehyde)
* CC=C=CSOC, Ea = 52 ± 2 kcal/mol

* * *

BrC1=CC1Br.FC(=S)C[SiH3]
* F/C(=C/[SiH3])S[C@@H]1[C@@H](Br)[C@H]1Br, Ea = 19 ± 1 kcal/mol  (addition)
* F/C(=C\[SiH3])S[C@@H]1[C@@H](Br)[C@H]1Br, Ea = 21 ± 1 kcal/mol  (addition)
* F/C(=C/[SiH3])S[C@]1(Br)C[C@@H]1Br, Ea = 23 ± 1 kcal/mol  (addition)
* FC(C[SiH3])SC1C(Br)=C1Br, Ea = 28 ± 1 kcal/mol  (addition)
* F[C@](S)(C[SiH3])[C@@]1(Br)C=C1Br, Ea = 30 ± 1 kcal/mol  (addition)
* F[C@](S)(C[SiH3])[C@]1(Br)C=C1Br, Ea = 32 ± 1 kcal/mol  (addition)
* F[C@H](C[SiH3])S[C@]1(Br)C=C1Br, Ea = 32 ± 1 kcal/mol  (addition)

* * *

C=C(OC)C(=C)SCC
* C=C.C=C(OC)C(C)=S, Ea = 47 ± 1 kcal/mol  (loss of ethylene)
* C=C=C(C)SCC.C=O, Ea = 64 ± 1 kcal/mol  (loss of formaldehyde)
* C=C1SC1(CCC)OC, Ea = 71 ± 2 kcal/mol
* C=C(OC)C(=S)CCC, Ea = 73 ± 2 kcal/mol  ([1,3] shift of a group)
* C=C1SCCC1(C)OC, Ea = 74 ± 2 kcal/mol

* * *

CCC(=O)C(O)(CCl)OC
* CC[C@]1(O)O[C@@]1(CCl)OC, Ea = 45 ± 1 kcal/mol
* CCC(=O)C(=O)CCl.CO, Ea = 47 ± 1 kcal/mol  (loss of methanol)
* CCC(=O)/C(=C\Cl)OC.O, Ea = 73 ± 1 kcal/mol  (loss of water)
* C/C=C(/O)C(O)(CCl)OC, Ea = 78 ± 1 kcal/mol  ([1,3] hydrogen shift)

* * *

C/C=C/N(C)OCC
* CCOC(C)/C=N\C, Ea = 46 ± 2 kcal/mol  ([1,3] shift of a group)

* * *

C=C1/C(=N\NOS)CCN1C
* C=C1C(=[N+]=N)CCN1C.[O-]S, Ea = 17 ± 2 kcal/mol  (dissociation)

* * *

CC/N=C/N(O)S
* CCN(S)/C=N/O, Ea = 44 ± 1 kcal/mol  ([1,3] shift of a group)
* CC/N=C/N=S.O, Ea = 48 ± 1 kcal/mol  (loss of water)
* CC/N=C/N=O.S, Ea = 60 ± 1 kcal/mol  (loss of hydrogen sulfide)

* * *

C/N=C(C#N)\C(C)=C\Cl
* C=N/C(C#N)=C(/C)CCl, Ea = 35 ± 1 kcal/mol  ([1,5] hydrogen shift)

* * *

CCC(CO)CF
* C=CCC.C=O.F, Ea = 61 ± 1 kcal/mol
* C=C(CC)CO.F, Ea = 64 ± 1 kcal/mol  (loss of hydrogen fluoride)
* C=C(CC)CF.O, Ea = 71 ± 1 kcal/mol  (loss of water)
* CCCC(F)CO, Ea = 88 ± 1 kcal/mol
* CC/C=C/F.CO, Ea = 90 ± 2 kcal/mol  (loss of methanol)
* C=O.CCCCF, Ea = 95 ± 1 kcal/mol  (loss of formaldehyde)